Isomers, calculated energies in kcal/mol (electronic energies, gas phase; best shapes found; ±0.6 kcal/mol)

| isomer | energy |
|---|---|
| BO/C(C)=C\CC1CC1 | 0.0 |
| [BH3-]/[O+]=C(C)\C=C\C1CC1 | 29.2 |
| [BH3-]/[O+]=C(/C)C=C=CCC | 34.7 |

---

| isomer | energy |
|---|---|
| C=C(O)C1=C(C=N)C1 | 0.0 |
| O=C1CNCC2=C1C2 | 0.3 |
| OC1=C2CC2=CNC1 | 7.5 |
| OC1=CNCC2=C1C2 | 12.3 |
| OC12CN1CC1=C2C1 | 37.9 |

---

| isomer | energy |
|---|---|
| N=C1NN2CCOC2(F)O1 | 0.0 |
| N#CNN1CCOC1(O)F | 12.5 |
| N#COC1(F)OCCN1N | 22.0 |

---

| isomer | energy |
|---|---|
| C/C=C(\N)C(=N)C(N)=O | 0.0 |
| CC1NC(C(N)=O)=C1N | 14.0 |
| CC1NC(C(=N)O)=C1N | 26.4 |
| CC1N/C(=C(\N)O)C1=N | 28.6 |

---

| isomer | energy |
|---|---|
| OBNC/C=N/O | 0.0 |
| OBNC/C=N\O | 0.7 |
| OC1CNBON1 | 3.2 |
| ONC1CNBO1 | 4.1 |
| O/[NH+]=C1\CN[BH2-]O1 | 48.5 |

---

| isomer | energy |
|---|---|
| C=C1C=CSC=C1C | 0.0 |
| C=C1C=CC1(C)C=S | 39.4 |
| CC1=C2C=CSC1C2 | 61.0 |
| CC1=CSC2C=C1C2 | 64.2 |